Isomers, calculated energies in kcal/mol (gas phase, no zero-point energy; best shapes found; from a machine-learned potential, ±0.7 kcal/mol)

C=CC(OC(C)=N)S(C)=O < CSOC/C=C\OC(C)=N < C=CC(OC(=C)N)S(C)=O < C=CC1OC(C)(N)O[S+]1[CH2-] < C=CC(OC(C)=N)[S+]([CH2-])O
0, 2, 10, 17, 28

---

C1CP1 < CC=P < C=CP
0, 2, 4